Calculated reactions, lowest barriers found (gas phase, electronic energies; reactants and products apart; closed-shell steps only; from a machine-learned potential)

reactant: C[C@]1(Cl)CC[C@H](S)C1=O
product: C[C@]1(Cl)CC[C@@H]2S[C@@]21O
reaction energy: 0.30 ± 0.03 eV
barrier: 1.73 ± 0.03 eV

reactant: C[C@]1(Cl)CC[C@H](S)C1=O
product: C=C1CCC(S)C1=O.Cl
reaction energy: 0.82 ± 0.03 eV
barrier: 2.30 ± 0.03 eV

reactant: C[C@]1(Cl)CC[C@H](S)C1=O
product: CC1=CCC(S)C1=O.Cl
reaction energy: 0.51 ± 0.03 eV
barrier: 2.38 ± 0.03 eV

reactant: C[C@]1(Cl)CC[C@H](S)C1=O
product: C[C@H](Cl)CC[C@@H]1SC1=O
reaction energy: 0.79 ± 0.03 eV
barrier: 3.03 ± 0.03 eV

reactant: C[C@]1(Cl)CC[C@H](S)C1=O
product: O=C1[C@@H](CCl)CC[C@@H]1S
reaction energy: 0.10 ± 0.03 eV
barrier: 3.15 ± 0.03 eV

reactant: C[C@]1(Cl)CC[C@H](S)C1=O
product: CC(Cl)([C]O)CCC=S
reaction energy: 3.02 ± 0.03 eV
barrier: 3.36 ± 0.03 eV

reactant: C[C@]1(Cl)CC[C@H](S)C1=O
product: CC1(Cl)CCC(S)=C1O
reaction energy: 0.23 ± 0.03 eV
barrier: 3.38 ± 0.03 eV

reactant: CC(Br)O/C(CCl)=N/C=O
product: CC(Br)OC(=C/Cl)/N=C\O
reaction energy: 0.47 ± 0.03 eV
barrier: 1.42 ± 0.03 eV

reactant: CC(Br)O/C(CCl)=N/C=O
product: CC=O.O=C/N=C(\Br)CCl
reaction energy: 0.82 ± 0.03 eV
barrier: 2.07 ± 0.03 eV

reactant: CC(Br)O/C(CCl)=N/C=O
product: Br.C=CO/C(CCl)=N/C=O
reaction energy: 1.01 ± 0.03 eV
barrier: 2.18 ± 0.03 eV

reactant: CC(Br)O/C(CCl)=N/C=O
product: CC(Br)N(C=O)C(=O)CCl
reaction energy: -0.68 ± 0.03 eV
barrier: 2.38 ± 0.03 eV

reactant: CC(Br)O/C(CCl)=N/C=O
product: C=C(N=C=O)OC(C)Br.Cl
reaction energy: 0.25 ± 0.03 eV
barrier: 2.69 ± 0.09 eV

reactant: CC(Br)O/C(CCl)=N/C=O
product: C[C@H](Br)O[C@@]1(Cl)COC=N1
reaction energy: 0.08 ± 0.03 eV
barrier: 2.82 ± 0.03 eV

reactant: CC=C=C(Cl)N(C)CN
product: C/C=C\C(Cl)=N/C.C=N
reaction energy: 0.05 ± 0.03 eV
barrier: 1.84 ± 0.03 eV

reactant: CC=C=C(Cl)N(C)CN
product: C/C=C/C(Cl)=N\C.C=N
reaction energy: -0.02 ± 0.03 eV
barrier: 1.86 ± 0.03 eV

reactant: CC=C=C(Cl)N(C)CN
product: C=N.CC=C=C(Cl)NC
reaction energy: 0.90 ± 0.03 eV
barrier: 2.53 ± 0.03 eV

reactant: CC=C=C(Cl)N(C)CN
product: C/C=C(CN)/C(Cl)=N/C
reaction energy: -1.23 ± 0.03 eV
barrier: 2.55 ± 0.03 eV

reactant: CC=C=C(Cl)N(C)CN
product: CC1C=C(Cl)N(C)CN1
reaction energy: -1.26 ± 0.03 eV
barrier: 3.09 ± 0.03 eV

reactant: CN[C@]1(OC)[C@H]2C[C@]21O
product: CN[C@@]1(OC)C(=O)[C@@H]1C
reaction energy: -0.61 ± 0.03 eV
barrier: 3.19 ± 0.03 eV

reactant: C=NC(C)(Cl)SC#N
product: C/C(Cl)=N/CN=C=S
reaction energy: -0.56 ± 0.02 eV
barrier: 0.86 ± 0.02 eV

reactant: C=NC(C)(Cl)SC#N
product: C/C(=N\CCl)SC#N
reaction energy: -0.13 ± 0.02 eV
barrier: 1.62 ± 0.02 eV

reactant: C=NC(C)(Cl)SC#N
product: C=NC(=C)SC#N.Cl
reaction energy: 0.75 ± 0.02 eV
barrier: 1.66 ± 0.03 eV

reactant: C=NC(C)(Cl)SC#N
product: C=NC(=C)Cl.N=C=S
reaction energy: 0.58 ± 0.02 eV
barrier: 1.93 ± 0.03 eV

reactant: C=NC(C)(Cl)SC#N
product: C=NC(C)=S.N#CCl
reaction energy: 0.99 ± 0.02 eV
barrier: 2.54 ± 0.03 eV

reactant: C/N=C(\F)OC.NC1(O)CNN1
product: C/N=C(/OC)OC1(N)CNN1.F
reaction energy: -0.06 ± 0.04 eV
barrier: 2.23 ± 0.04 eV